Easiest computed reactions found for O=C1C=C(Cl)C(=O)O1, by partner (gas phase, no zero-point energy; relative to separate molecules; from a machine-learned potential, ±0.8 kcal/mol)

borane: BC1(Cl)CC(=O)OC1=O, barrier -0.6 kcal/mol, ΔE -31.0 kcal/mol
nitrone: CN1C[C@@H]2C(=O)OC(=O)[C@]2(Cl)O1, barrier 5.8 kcal/mol, ΔE -29.2 kcal/mol
ozone: O=C1OC(=O)[C@@]2(Cl)OOO[C@@H]12, barrier 9.2 kcal/mol, ΔE -42.8 kcal/mol
dimethylamine: C[NH+](C)C1C(=O)OC([O-])=C1Cl, barrier 9.5 kcal/mol, ΔE 8.1 kcal/mol
1-methoxybutadiene: CO[C@@H]1C=CC[C@@H]2C(=O)OC(=O)[C@@]21Cl, barrier 11.2 kcal/mol, ΔE -38.6 kcal/mol
isoprene: CC1=CC[C@@]2(Cl)C(=O)OC(=O)[C@H]2C1, barrier 14.2 kcal/mol, ΔE -45.1 kcal/mol
acetic acid: CC(=O)OC1(O)C=C(Cl)C(=O)O1, barrier 14.9 kcal/mol, ΔE -1.6 kcal/mol
hydrazine: NNC(=O)/C=C(/Cl)C(=O)O, barrier 17.6 kcal/mol, ΔE -16.6 kcal/mol
aniline: N[C@]12C=C[C@H](C=C1)[C@@]1(Cl)C(=O)OC(=O)[C@@H]21, barrier 22.0 kcal/mol, ΔE 0.4 kcal/mol
hydroxylamine: O=C(O)/C=C(/Cl)C(=O)NO, barrier 23.2 kcal/mol, ΔE -11.9 kcal/mol
1,3-butadiene: O=C1C=C(Cl)C2(CC=CCO2)O1, barrier 27.6 kcal/mol, ΔE -19.3 kcal/mol
hydrogen fluoride: O=C1C=C(Cl)C(O)(F)O1, barrier 38.1 kcal/mol, ΔE -2.8 kcal/mol
hydrogen sulfide: O=C1OC(O)(S)C=C1Cl, barrier 38.2 kcal/mol, ΔE -0.5 kcal/mol
silane: O=C1C=C(Cl)C(O[SiH3])O1, barrier 40.0 kcal/mol, ΔE -33.4 kcal/mol